Computed barriers for different R in [R]CC(=O)O with phosphaethene (electronic energies, gas phase; relative to separate molecules; lowest routes found; ±3 kJ/mol)

R = carboxymethyl: C=P.O=C(O)CCC(=O)O → O=C(O)CCC(=O)CPO

R,barrier / kJ/mol,reaction energy / kJ/mol
fluoro,152,-118
methylthio,155,-109
mercapto,156,-122
carboxymethyl,161,-122
cyclopropyl,163,-110
2-oxopropyl,164,-120